Computed reactions and their energies (gas phase, electronic energies; products apart; machine-learned potential, ±0.03 eV)

# CCC1NC1=C=C(F)Cl

| product | reaction energy (eV) | kind |
|---|---|---|
| CCC1N=C1C#CF.Cl | +1.15 | loss of hydrogen chloride |
| CCC1N=C1C#CCl.F | +0.49 | loss of hydrogen fluoride |